Computed reactions, easiest found (gas phase, electronic energies; reactants and products apart; closed-shell steps only; from a machine-learned potential)

Reactions of CC1NN=C(N)N1CO
→ C=O.CC1NN=C(N)N1: activation energy 45.9 ± 0.6 kcal/mol, energy change 20.3 ± 0.6 kcal/mol
→ CC1NN=C([NH-])[NH+]1CO: activation energy 61.9 ± 0.6 kcal/mol, energy change 31.6 ± 0.7 kcal/mol
→ CC1[N-]NC(N)=[N+]1CO: activation energy 68.6 ± 0.7 kcal/mol, energy change 35.2 ± 0.6 kcal/mol

---

Reactions of CC1N=C1C(=C=S)CC=O
→ CC1N=C1C1=CCOC1=S: activation energy 31.7 ± 0.7 kcal/mol, energy change -16.6 ± 0.7 kcal/mol
→ C=CN=C=C(C=S)CC=O: activation energy 46.6 ± 0.7 kcal/mol, energy change -14.2 ± 0.7 kcal/mol
→ CC1N=C1C(=C=S)/C=C\O: activation energy 53.3 ± 0.7 kcal/mol, energy change 0.5 ± 0.7 kcal/mol
→ C[C@H]1C2=C3C[C@H](OC3=S)N21: activation energy 59.0 ± 0.7 kcal/mol, energy change 45.1 ± 0.7 kcal/mol
→ CC1=NC/1=C(/[C]S)CC=O: activation energy 63.2 ± 0.8 kcal/mol, energy change 41.5 ± 0.7 kcal/mol
→ C=C.N#CC(=C=S)CC=O: activation energy 68.9 ± 0.7 kcal/mol, energy change -4.1 ± 0.7 kcal/mol

---

Reactions of C=C=C(C)C(C)/C=C/C
→ CC#CCC(C)/C=C\C: activation energy 37.5 ± 0.4 kcal/mol, energy change -0.1 ± 0.4 kcal/mol
→ C=C1C(=C)[C@H](CC)[C@H]1C: activation energy 61.0 ± 2.0 kcal/mol, energy change -7.5 ± 0.4 kcal/mol
→ C#CC.C=C/C(C)=C\C: activation energy 65.1 ± 0.4 kcal/mol, energy change 22.1 ± 0.4 kcal/mol

---

Reactions of NOC1=C2CC21
→ C=C1C=C1ON: activation energy 37.5 ± 0.4 kcal/mol, energy change -18.9 ± 0.4 kcal/mol
→ NOC1=CC=C1: activation energy 49.0 ± 0.4 kcal/mol, energy change -11.6 ± 0.5 kcal/mol

---

Reactions of CCO/C(S)=N\C(CC)=N\C
→ CCOC(=S)N/C(CC)=N/C: activation energy 28.3 ± 0.8 kcal/mol, energy change -14.5 ± 0.8 kcal/mol

---

Reactions of ClC=C=C=CBr
→ C#C/C(Br)=C\Cl: activation energy 57.4 ± 2.0 kcal/mol, energy change -8.1 ± 0.4 kcal/mol
→ C#C/C(Cl)=C\Br: activation energy 61.6 ± 0.4 kcal/mol, energy change -7.5 ± 0.4 kcal/mol
→ Br.C#CC#CCl: activation energy 62.7 ± 0.4 kcal/mol, energy change 25.5 ± 0.5 kcal/mol
→ C#CC#CBr.Cl: activation energy 68.1 ± 0.4 kcal/mol, energy change 23.6 ± 0.5 kcal/mol
→ Cl/C=C1C=C\1Br: activation energy 71.4 ± 2.0 kcal/mol, energy change 14.7 ± 0.4 kcal/mol

---

Reactions of CNC(=O)C=O.O=C=C1CNS1
→ C/[NH+]=C(\O)C([O-])N1CC(=C=O)S1: activation energy 18.6 ± 0.8 kcal/mol, energy change 14.2 ± 0.8 kcal/mol
→ CNC(=O)C(O)N1CC(=C=O)S1: activation energy 21.4 ± 0.8 kcal/mol, energy change -18.9 ± 0.8 kcal/mol
→ CN(C(=O)C=O)C(=O)C1CNS1: activation energy 45.8 ± 0.8 kcal/mol, energy change -34.1 ± 0.8 kcal/mol

---

Reactions of CCOC(C)C(F)=S
→ C/C=C(/F)S.CC=O: activation energy 48.7 ± 0.6 kcal/mol, energy change 14.0 ± 0.6 kcal/mol
→ CCOC(C)=C=S.F: activation energy 66.2 ± 0.6 kcal/mol, energy change 22.6 ± 0.6 kcal/mol
→ C[C@H]1OCC[C@@]1(F)S: activation energy 68.0 ± 0.6 kcal/mol, energy change -10.4 ± 0.6 kcal/mol
→ CC.CC(=O)C(F)=S: activation energy 93.1 ± 2.1 kcal/mol, energy change 6.2 ± 0.6 kcal/mol

---

Reactions of FOC1=CC(NS)C1
→ F.O=C1[C@H]2[C@H](NS)[C@@H]12: activation energy 19.3 ± 2.1 kcal/mol, energy change -53.9 ± 0.6 kcal/mol
→ C=C(/C=C/NS)OF: activation energy 23.4 ± 0.6 kcal/mol, energy change -12.6 ± 0.6 kcal/mol

---

Reactions of CBCCOC.C[C@H](F)[C@H](C)Cl
→ CCC(C)F.COCCCBCl: activation energy 58.3 ± 0.8 kcal/mol, energy change -24.0 ± 0.8 kcal/mol
→ CBCC[C@@](C)(F)[C@H](C)Cl.CO: activation energy 97.9 ± 0.8 kcal/mol, energy change -7.2 ± 0.8 kcal/mol
→ CBCCO.CC[C@H](Cl)[C@H](C)F: activation energy 101.9 ± 2.2 kcal/mol, energy change -9.1 ± 0.8 kcal/mol

---

Reactions of CNC(C)(C)C(N)O
→ CNC(C)(C)C=O.N: activation energy 40.5 ± 0.6 kcal/mol, energy change 12.6 ± 0.6 kcal/mol
→ CNC(C)(C)C=N.O: activation energy 54.8 ± 0.6 kcal/mol, energy change 14.4 ± 0.6 kcal/mol
→ CNC(C)(C)C(N)=O.[H][H]: activation energy 79.6 ± 0.6 kcal/mol, energy change 8.1 ± 0.6 kcal/mol
→ CNC(C)C.NC=O: activation energy 87.8 ± 0.6 kcal/mol, energy change 2.8 ± 0.6 kcal/mol
→ C.C/N=C(/C)C(N)O: activation energy 106.4 ± 0.6 kcal/mol, energy change 18.2 ± 0.6 kcal/mol

---

Reactions of C=C(O)C(Br)CC
→ CC/C=C(/O)CBr: activation energy 47.2 ± 2.1 kcal/mol, energy change 2.3 ± 0.5 kcal/mol
→ CCC(Br)C(C)=O: activation energy 59.8 ± 0.5 kcal/mol, energy change -11.0 ± 0.5 kcal/mol
→ C/C(O)=C/Br.C=C: activation energy 62.8 ± 0.5 kcal/mol, energy change 24.4 ± 0.5 kcal/mol
→ C=C(O)C(C)CBr: activation energy 69.2 ± 0.5 kcal/mol, energy change -0.3 ± 0.5 kcal/mol
→ C#CC(Br)CC.O: activation energy 81.3 ± 0.5 kcal/mol, energy change 31.9 ± 0.5 kcal/mol
→ C=C=C(Br)CC.O: activation energy 81.8 ± 0.5 kcal/mol, energy change 30.2 ± 0.5 kcal/mol
→ C=C=O.CCCBr: activation energy 94.2 ± 0.5 kcal/mol, energy change 16.6 ± 0.5 kcal/mol